Isomers by computed energy, kcal/mol (gas phase, no zero-point energy; best shapes found; machine-learned potential, ±0.6 kcal/mol)

CC(C)(N)C(=O)C1CC1  0
CC(C)(N)C#CCCO  22
CC(C)(N)C(O)=C1CC1  23

C/C([O-])=C\C(=O)CF  0
CC(=O)/C([O-])=C/CF  11
C=C([O-])CC(=O)CF  19
CC(=O)C/C([O-])=C/F  19
CC(O)=C=C([O-])CF  42

C=C1CCC(=O)C(=C)C1SC  0
C=C1CC=C(O)C(=C)C1SC  6
C=C1C(O)=C[C@H]2C[C@H]2[C@H]1SC  15
C=C1[C@H](SC)C(=C)[C@@]2(O)C[C@@H]12  23

CCOCC(C)(O)P  0
CCOC(C)(P)CO  3
CCO[C@H](C)[C@H](O)P  3